Isomers, calculated energies in kJ/mol (electronic energies, gas phase; best shapes found; machine-learned potential, ±3 kJ/mol)

C=CC(C)(C#N)CS  0
CC12CSCC1=C2N  151
C=C1C(=N)C1(C)CS  183

C=C=NC(F)/C=C(/C)S  0
C#CNC(F)/C=C(/C)S  53
C[C@]1(S)[C@H]2[C@H](F)N[C][C@H]21  58

CC#CCC(=O)SO  0
CC#CCC(=O)OS  23
CC#CCC1(O)OS1  101

C=C1C(=O)[C@@H](C)CC[C@H]1N  0
C=C1C(=O)[C@H](CC)C[C@H]1N  9
C=C1[C@H](N)C[C@H]2[C@H](C)[C@@]12O  96
C/C=C/CC(N)C(C)=C=O  105
C=C(C=N)C1(O)[C@@H](C)[C@@H]1C  128